Easiest reactions found, calculated (gas phase, no zero-point energy; products apart; closed-shell steps only; machine-learned potential)

**N#Cc1ccc([C@@H]2C[C@H]2/C=C\S)cc1**
* N#Cc1ccc(CC/C=C/C=S)cc1, barrier 39 ± 1 kcal/mol, reaction energy -9 ± 1 kcal/mol
* CC(/C=C/C=S)c1ccc(C#N)cc1, barrier 40 ± 1 kcal/mol, reaction energy -9 ± 1 kcal/mol
* N#CC1=CC/C(=C/CC=C=CS)C=C1, barrier 86 ± 1 kcal/mol, reaction energy 40 ± 1 kcal/mol

* * *

**O=C[C@@H]1C[C@@H]1/C=C\CCO**
* O=C=CC/C=C\CCCO, barrier 52 ± 1 kcal/mol, reaction energy -2 ± 1 kcal/mol
* O=C=CC/C=C/CCCO, barrier 63 ± 1 kcal/mol, reaction energy -3 ± 1 kcal/mol
* CC(C=O)/C=C/C=C/CO, barrier 68 ± 1 kcal/mol, reaction energy -8 ± 1 kcal/mol
* C/C=C\[C@H]1C[C@H]1C=O.C=O, barrier 92 ± 1 kcal/mol, reaction energy 20 ± 1 kcal/mol  (loss of formaldehyde)

* * *

**O=C(O)C/C=C/[C@@H]1C[C@H]1F**
* C=C(F)/C=C\CCC(=O)O, barrier 61 ± 2 kcal/mol, reaction energy -13 ± 1 kcal/mol
* C/C=C/[C@@H]1C[C@H]1F.O=C=O, barrier 75 ± 1 kcal/mol, reaction energy -6 ± 1 kcal/mol  (loss of carbon dioxide)

* * *

**Nc1ccc(/C=C\C2CC2)cc1**
* N=C1C=CC(/C=C\C2CC2)=CC1, barrier 81 ± 1 kcal/mol, reaction energy 28 ± 1 kcal/mol  (hydrogen shift)

* * *

**C[C@@H]1C[C@@H]1/C=C\Cl**
* C=CC/C=C\CCl, barrier 39 ± 1 kcal/mol, reaction energy -3 ± 1 kcal/mol
* C[C@@]12C[C@@H]1[C@H]2CCl, barrier 111 ± 1 kcal/mol, reaction energy 16 ± 1 kcal/mol

* * *

**CC(=O)O[C@@H]1C[C@H]1/C=C/C#N**
* CC(=O)O.N#C/C=C/C1=CC1, barrier 59 ± 1 kcal/mol, reaction energy 34 ± 1 kcal/mol  (loss of acetic acid)
* CC(=O)O.N#C/C=C/C1C=C1, barrier 62 ± 1 kcal/mol, reaction energy 37 ± 1 kcal/mol  (loss of acetic acid)
* CC(=O)O[C@@H]1[C@H]2[C@H](C=C=N)[C@@H]12, barrier 101 ± 1 kcal/mol, reaction energy 47 ± 1 kcal/mol
* CC(=O)O[C@]12C[C@H]1[C@@H]2C=C=N, barrier 105 ± 1 kcal/mol, reaction energy 48 ± 1 kcal/mol

* * *

**O=C[C@@H]1C[C@H]1/C=C/[C@H]1CO1**
* O\C=C/C=C/C=C/C1CO1, barrier 53 ± 2 kcal/mol, reaction energy -4 ± 1 kcal/mol
* O=C/C=C\C[C@@H]1C[C@H]1C=O, barrier 63 ± 2 kcal/mol, reaction energy -22 ± 1 kcal/mol
* CC(=O)/C=C/[C@@H]1C[C@H]1C=O, barrier 64 ± 2 kcal/mol, reaction energy -30 ± 1 kcal/mol
* C[C@H](C=C=O)/C=C/[C@H]1CO1, barrier 64 ± 2 kcal/mol, reaction energy -3 ± 1 kcal/mol
* O=C[C@@H]1C[C@H]1C=C=CCO, barrier 73 ± 1 kcal/mol, reaction energy 1 ± 1 kcal/mol
* O=CCC/C=C/C=C1/CO1, barrier 88 ± 1 kcal/mol, reaction energy 1 ± 1 kcal/mol

* * *

**CC(=O)C[C@@H]1C[C@H]1/C=C\Br**
* CC(=O)/C=C/C/C=C/CBr, barrier 57 ± 1 kcal/mol, reaction energy -8 ± 1 kcal/mol
* CC(=O)C/C=C/C=C\CBr, barrier 59 ± 2 kcal/mol, reaction energy -9 ± 1 kcal/mol
* C=C(/C=C\CBr)CC(C)=O, barrier 61 ± 2 kcal/mol, reaction energy -6 ± 1 kcal/mol
* C=C(O)C[C@@H]1C[C@H]1/C=C\Br, barrier 69 ± 1 kcal/mol, reaction energy 11 ± 1 kcal/mol  ([1,3] hydrogen shift)
* Br/C=C\C1C=C1.C=C(C)O, barrier 80 ± 1 kcal/mol, reaction energy 60 ± 1 kcal/mol
* CC(=O)CCCC=C=CBr, barrier 104 ± 1 kcal/mol, reaction energy 7 ± 1 kcal/mol